Calculated barriers for different R in [R]C=NN ([1,3] hydrogen shift) (gas phase, no zero-point energy; closed-shell steps only; lowest routes found; machine-learned potential)

R = acetoxy: CC(=O)O/C=N/N → CC(=O)O/[C-]=N/[NH3+]

barrier, reaction energy (kJ/mol)
R = dimethylamino, 219 ± 2, 193 ± 2
R = trifluoromethoxy, 222 ± 2, 189 ± 3
R = phenoxy, 223 ± 3, 197 ± 3
R = hydroxy, 227 ± 1, 199 ± 1
R = acetamido, 230 ± 2, 199 ± 2
R = acetoxy, 231 ± 2, 201 ± 2